Isomers, calculated energies in kcal/mol (gas phase, no zero-point energy; best shapes found)

isomer,energy
CC[Si](C)(O)C=S,0.0
CC[Si](C)(S)C=O,14.5 ± 0.5
CC[Si@@]1(C)O[C@@H]1S,28.1 ± 0.5
C/C=[Si](/C)C(O)S,67.4 ± 0.5
C=[Si](CC)C(O)S,68.0 ± 0.5

isomer,energy
OC1CNC=C1[SiH3],0.0
OC1CN/C1=C/[SiH3],21.0 ± 0.5
NCC(O)C#C[SiH3],23.2 ± 0.5
NCC([SiH3])=C=CO,30.3 ± 0.5
NCC=C=C(O)[SiH3],31.5 ± 0.5
NCC1O/C1=C/[SiH3],32.4 ± 0.5
[NH3+]CC(O)=C=[C-][SiH3],80.4 ± 0.5

isomer,energy
N#C/N=C1\CCC1=S,0.0
N#C/N=C1\C=CC1S,4.4 ± 0.6
C=C(S)C=C=NC#N,10.4 ± 0.6
N#C/N=C1\[C@@H]2C[C@]12S,23.8 ± 0.6
C=C/C([C]S)=N\C#N,38.6 ± 0.6
N=C=NC1=C2CC21S,53.8 ± 0.6
SC1=C2N=C=NC2C1,79.5 ± 2.1

isomer,energy
O=C(O)CN[N+](=O)[O-],0.0
O=C(O)C/N=[N+](\[O-])O,9.1 ± 0.6
N=[N+]([O-])OCC(=O)O,17.0 ± 0.6

isomer,energy
C#CC1=C(S)C(C)=C=CN1,0.0
C#CC(=C)C(=S)C(N)=C=C,3.5 ± 0.7
C#CC(=C)/C(S)=C(\N)C#C,7.6 ± 0.7

isomer,energy
CN(C)/C=C/B(O)O,0.0
C[N+](C)=CCB([O-])O,24.5 ± 0.6
CN(C)/C=C/OBO,28.3 ± 0.6
CN(C)CC1OB1O,45.6 ± 0.6
C=[N+](C)CC=[B-](O)O,56.4 ± 0.6
C[NH+](C)C=C=[B-](O)O,59.7 ± 0.6